Calculated reactions (gas phase, no zero-point energy; products apart; closed-shell steps only; ±0.6 kcal/mol)

reactant: CNC(C)C[CH2:1]C(OC)=[O:2]
product: CNC(C)C/[CH:1]=C(\OC)[OH:2]
bonds: broken C1–H3; formed O2–H3
reaction energy: 28.9 kcal/mol
barrier: 76.8 kcal/mol

reactant: CNC(C)CC[C:1](=[O:2])[O:3][CH3:4]
product: CNC(C)CC[C:1][OH:2].[O:3]=[CH2:4]
bonds: broken C1–O3, C4–H5; formed O2–H5
reaction energy: 89.2 kcal/mol
barrier: 109.2 kcal/mol

reactant: CS(=O)/C=C/[CH2:4][O:3][CH:2](C=[CH2:1])c1ccco1
product: C(/[CH3:1])=[CH:2]\c1ccco1.CS(=O)/C=C/[CH:4]=[O:3]
bonds: broken C2–O3, C4–H5; formed C1–H5
reaction energy: -2.8 kcal/mol
barrier: 41.9 kcal/mol

reactant: C[N:1](O)[C:2](=O)CC[SH:3]
product: C[NH:1]O.O=[C:2]1CC[S:3]1
bonds: broken N1–C2, S3–H4; formed N1–H4, C2–S3
reaction energy: 22.2 kcal/mol
barrier: 40.5 kcal/mol

reactant: C[N:1](C(=O)CCS)[OH:2]
product: C[NH+:1](C(=O)CCS)[O-:2]
bonds: broken O2–H3; formed N1–H3
reaction energy: 29.0 kcal/mol
barrier: 54.6 kcal/mol

reactant: CN([OH:1])[C:2](CCS)=[O:3]
product: CN1[O:1][C:2]1(CCS)[OH:3]
bonds: broken O1–H4; formed O1–C2, O3–H4
reaction energy: 20.8 kcal/mol
barrier: 63.2 kcal/mol

reactant: O=C(CCS)[N:2]([CH3:1])[OH:3]
product: O=C(CCS)[N:2]=[CH2:1].[OH2:3]
bonds: broken C1–H4, N2–O3; formed O3–H4
reaction energy: -14.9 kcal/mol
barrier: 68.1 kcal/mol

reactant: CN(O)C(=[O:1])[CH2:2]CS
product: CN(O)/C([OH:1])=[CH:2]/CS
bonds: broken C2–H3; formed O1–H3
reaction energy: 20.9 kcal/mol
barrier: 71.2 kcal/mol

reactant: CN(O)C(=O)[CH2:1][CH2:2][SH:3]
product: CN(O)C(=O)[CH:1]=[CH2:2].[SH2:3]
bonds: broken C1–H4, C2–S3; formed S3–H4
reaction energy: 20.5 kcal/mol
barrier: 71.8 kcal/mol